Partners for S=C=NCCCl: lowest computed barriers found (gas phase, no zero-point energy; relative to separate molecules; ±0.6 kcal/mol)

| partner | products | barrier (kcal/mol) | reaction energy (kcal/mol) |
|---|---|---|---|
| furan | ClCC/N=C1\S[C@H]2C=C[C@@H]1O2 | 23.4 | +2.5 |
| phosphaethene | CPC(=S)/N=C/CCl | 27.5 | -16.0 |
| hydrogen bromide | S/C(Br)=N/CCCl | 20.6 | -1.4 |
| methanol | CO/C(S)=N\CCCl | 36.2 | -3.1 |
| dimethylborane | CB(C)S/C=N/CCCl | 9.8 | -31.8 |
| silane | [SiH3]N(C=S)CCCl | 36.0 | -32.2 |